Lowest calculated barriers found (electronic energies, gas phase; reactants and products apart; ±0.03 eV)

Br.FC(F)/C=C/CCl
* FC(F)CC(Br)CCl, barrier 1.58 eV, energy change -0.98 eV  (addition)
* FC(F)C(Br)CCCl, barrier 1.77 eV, energy change -0.96 eV  (addition)
* Cl.FC(F)/C=C/CBr, barrier 2.25 eV, energy change -0.12 eV


Br.ClC/C=C/c1ccco1
* ClCC(Br)/C=C1\CC=CO1, barrier 0.86 eV, energy change -0.03 eV  (addition)
* ClCC/C=C1/OC=CC1Br, barrier 0.92 eV, energy change -0.06 eV  (addition)
* ClCCC(Br)c1ccco1, barrier 1.11 eV, energy change -0.78 eV  (addition)
* ClC/C=C/[C@@H]1OC=C[C@H]1Br, barrier 1.49 eV, energy change 0.08 eV  (addition)
* ClCC(Br)Cc1ccco1, barrier 1.65 eV, energy change -0.78 eV  (addition)


Br.CS(=O)(=O)/C=C/CCl
* CS(=O)(=O)CC(Br)CCl, barrier 1.54 eV, energy change -0.95 eV  (addition)


Br.CC#C/C=C\CCl
* CC=C=CC(Br)CCl, barrier 1.35 eV, energy change -0.73 eV  (addition)
* CC#CC(Br)CCCl, barrier 1.52 eV, energy change -0.75 eV  (addition)
* CC#CCC(Br)CCl, barrier 1.67 eV, energy change -0.82 eV  (addition)